Computed reactions and their energies (gas phase, no zero-point energy; products apart; closed-shell steps only; from a machine-learned potential, ±3 kJ/mol)

reaction, reaction energy (kJ/mol)
CS[C@@H](F)C(=O)[C@@H]1C[C@H]1F>>C=S.O/C(=C/F)[C@@H]1C[C@H]1F,+177
CS[C@@H](F)C(=O)[C@@H]1C[C@H]1F>>CSC(F)C(=O)/C=C/CF,-21
CS[C@@H](F)C(=O)[C@@H]1C[C@H]1F>>CS/C(F)=C(\O)[C@@H]1C[C@H]1F,+39
CS[C@@H](F)C(=O)[C@@H]1C[C@H]1F>>CS[C@@H](F)/C(O)=C1/C[C@H]1F,+93
CS[C@@H](F)C(=O)[C@@H]1C[C@H]1F>>CSC(F)C(=O)C1C=C1.F,+153
CNCSC[C@@]1(C)C[C@@H]1O>>CNCSCC(C)(C)C=O,-77